Calculated barriers for different R in [R]C1=CC2C=CCC1C2 ([3,3] sigmatropic shift) (gas phase, electronic energies; lowest routes found; machine-learned potential)

R = acetamido: CC(=O)NC1=C[C@H]2C=CC[C@@H]1C2 → C=C[C@H]1[C@H]2CC=C(NC(C)=O)[C@@H]12

barrier, eV
C1=C[C@H]2C=C[C@@H](C1)C2 → C=C[C@H]1[C@H]2C=CC[C@@H]12: 1.97 ± 0.01
CC(C)(C)C1=C[C@H]2C=CC[C@@H]1C2 → C=C[C@H]1[C@H]2CC=C(C(C)(C)C)[C@@H]12: 1.97 ± 0.02
C[Si](C)(C)C1=C[C@H]2C=CC[C@@H]1C2 → C=C[C@H]1[C@H]2CC=C([Si](C)(C)C)[C@@H]12: 1.97 ± 0.04
BrC1=C[C@H]2C=CC[C@@H]1C2 → C=C[C@H]1[C@H]2CC=C(Br)[C@@H]12: 1.98 ± 0.03
FC(F)(F)C1=C[C@H]2C=CC[C@@H]1C2 → C=C[C@H]1[C@H]2CC=C(C(F)(F)F)[C@@H]12: 1.98 ± 0.04
NCC1=C[C@H]2C=CC[C@@H]1C2 → C=C[C@H]1[C@H]2CC=C(CN)[C@@H]12: 1.98 ± 0.03
NC(=O)C1=C[C@H]2C=CC[C@@H]1C2 → C=C[C@H]1[C@H]2CC=C(C(N)=O)[C@@H]12: 1.98 ± 0.03
N#CC1=C[C@H]2C=CC[C@@H]1C2 → C=C[C@H]1[C@H]2CC=C(C#N)[C@@H]12: 1.98 ± 0.03
ClC1=C[C@H]2C=CC[C@@H]1C2 → C=C[C@H]1[C@H]2CC=C(Cl)[C@@H]12: 1.98 ± 0.03
FCC1=C[C@H]2C=CC[C@@H]1C2 → C=C[C@H]1[C@H]2CC=C(CF)[C@@H]12: 1.98 ± 0.03
CC(=O)NC1=C[C@H]2C=CC[C@@H]1C2 → C=C[C@H]1[C@H]2CC=C(NC(C)=O)[C@@H]12: 1.98 ± 0.04
CCC1=C[C@H]2C=CC[C@@H]1C2 → C=C[C@H]1[C@H]2CC=C(CC)[C@@H]12: 1.99 ± 0.02
FC1=C[C@H]2C=CC[C@@H]1C2 → C=C[C@H]1[C@H]2CC=C(F)[C@@H]12: 1.99 ± 0.03
OCCC1=C[C@H]2C=CC[C@@H]1C2 → C=C[C@H]1[C@H]2CC=C(CCO)[C@@H]12: 2.00 ± 0.02